Computed reactions, easiest found (electronic energies, gas phase; ±1.8 kJ/mol)

reaction, reaction energy, barrier (kJ/mol)
C=C/N=C(/C)F -> CC1(F)CC=N1 | 47 | 220
C=C/N=C(/C)F -> C=CNC(=C)F | 48 | 300